Calculated relative energies of isomers, kcal/mol (gas phase, no zero-point energy; best shapes found; machine-learned potential, ±0.5 kcal/mol)

CN1C=NCC1=O  0
CN1[C]NCC1=O  23
CNC(=O)C1C=N1  40
C/N=C\NC=C=O  43
CN1C(=O)[C@H]2N[C@H]21  48
C/N=C(\O)C1C=N1  55

CCC(F)/C=N/O  0
ON[C@H]1CC[C@@H]1F  15
[O-][NH2+][C@H]1CC[C@@H]1F  35

S=C1CCCC=C1Cl  0
CC1=C(Cl)C=CCS1  2
C=C/C=C(/Cl)C(C)=S  21
CC/C=C\C(Cl)=C=S  30
C/C=C\C(Cl)=C1/CS1  31

CC/C(C)=C\NC=O  0
C/C=C(/C)C(N)C=O  17
C/C(=C/C=N)C(C)O  20
C/C=C(/C)[C@H]1N[C@H]1O  34